Easiest reactions found, calculated (gas phase, no zero-point energy; products apart; from a machine-learned potential)

# CN(C)CC(O)O

| product | barrier (kcal/mol) | reaction energy (kcal/mol) |
|---|---|---|
| CN(C)CC=O.O | 44.8 ± 0.5 | 13.5 ± 0.5 |
| CN(C)/C=C\O.O | 66.5 ± 0.5 | 17.0 ± 0.5 |
| C[NH+](C)C[C-](O)O | 71.8 ± 0.5 | 70.0 ± 0.5 |
| CN(C)C.O=CO | 78.7 ± 0.6 | 3.8 ± 0.5 |
| CNCC(O)OC | 78.8 ± 0.5 | 4.6 ± 0.5 |


# COC(O)(O)CC1CO1

| product | barrier (kcal/mol) | reaction energy (kcal/mol) |
|---|---|---|
| COC(=O)CC1CO1.O | 39.4 ± 0.4 | -0.3 ± 0.4 |
| CO.O=C(O)CC1CO1 | 41.0 ± 0.4 | 4.1 ± 0.4 |
| CO/C(O)=C/C1CO1.O | 58.0 ± 0.4 | 21.8 ± 0.4 |
| COC(O)(O)CC(C)=O | 61.1 ± 2.0 | -29.1 ± 0.4 |
| COC(O)(O)CCC=O | 63.7 ± 2.0 | -22.8 ± 0.4 |
| COC(O)(O)/C=C/CO | 66.2 ± 0.4 | -3.7 ± 0.4 |
| COC(O)(O)/C=C\CO | 69.4 ± 0.4 | -3.9 ± 0.4 |